NC(=O)C1CO1 with 5 partners: lowest calculated barriers found (gas phase, no zero-point energy; relative to separate molecules; machine-learned potential, ±0.6 kcal/mol)

hydrogen fluoride: N[C@@](O)(F)[C@H]1CO1, barrier 28 kcal/mol, ΔE 3 kcal/mol
hydrogen chloride: N[C@@](O)(Cl)[C@@H]1CO1, barrier 16 kcal/mol, ΔE 6 kcal/mol
phenol: N[C@@](O)([C@@H]1CO1)[C@@H]1C=CC=CC1=O, barrier 35 kcal/mol, ΔE 18 kcal/mol
ethanol: CCO[C@@](N)(O)[C@@H]1CO1, barrier 40 kcal/mol, ΔE 3 kcal/mol
hydroxylamine: NO[C@@](N)(O)[C@@H]1CO1, barrier 36 kcal/mol, ΔE 0 kcal/mol